Calculated reactions (electronic energies, gas phase; closed-shell steps only; from a machine-learned potential)

reactant: CSc1cccc(CC([CH3:1])=[O:2])c1
product: CSc1cccc(CC(=[CH2:1])[OH:2])c1
bonds: broken C1–H3; formed O2–H3
barrier: 294 ± 4 kJ/mol

---

reactant: Cc1cccc([CH2:1][CH:2]=[CH2:3])c1
product: Cc1cccc([CH:1]2[CH2:2][CH2:3]2)c1
bonds: broken C1–H4; formed C1–C3, C2–H4
barrier: 284 ± 2 kJ/mol

reactant: C=C[CH2:2]c1cc(C)cc[cH:1]1
product: C=C/[CH:2]=C1\C=C(C)C=C[CH2:1]1
bonds: broken C2–H3; formed C1–H3
barrier: 370 ± 2 kJ/mol

reactant: C[c:2]1cc[cH:1]c(CC=[CH2:3])c1
product: C[C:2]12C=C[CH2:1]C(=C1)CC=[CH:3]2
bonds: broken C3–H4; formed C1–H4, C2–C3
barrier: 425 ± 9 kJ/mol

reactant: Cc1cc[cH:1]c(C[CH:2]=[CH2:3])c1
product: Cc1cc[c:1]2c(c1)C[CH2:2][CH2:3]2
bonds: broken C1–H4; formed C1–C3, C2–H4
barrier: 448 ± 2 kJ/mol

---

reactant: Cc1cc([CH3:2])cc[cH:1]1
product: CC1=CC(=[CH2:2])C=C[CH2:1]1
bonds: broken C2–H3; formed C1–H3
barrier: 409 ± 1 kJ/mol

reactant: Cc1cc[cH:1]c(C)[cH:2]1
product: CC1=CC=[C:1]=C(C)[CH2:2]1
bonds: broken C1–H3; formed C2–H3
barrier: 453 ± 2 kJ/mol

---

reactant: N#Cc1cccc(CC([NH2:1])=[O:2])c1
product: N#Cc1cccc(CC(=[NH:1])[OH:2])c1
bonds: broken N1–H3; formed O2–H3
barrier: 198 ± 4 kJ/mol

reactant: N#Cc1cc[cH:1]c([CH2:2][C:3](=O)[NH2:4])c1
product: N#CC1=CC(=[CH2:2])[CH2:1]C=C1.O=[C:3]=[NH:4]
bonds: broken C2–C3, N4–H5; formed C1–H5
barrier: 314 ± 4 kJ/mol

reactant: N#Cc1cccc([CH2:1][C:2](=O)[NH2:3])c1
product: N#Cc1cccc([CH3:1])c1.O=[C:2]=[NH:3]
bonds: broken C1–C2, N3–H4; formed C1–H4
barrier: 353 ± 4 kJ/mol

reactant: N#Cc1cc[cH:1][c:2](CC(=O)[NH2:3])c1
product: N#CC1=C[C@@H:2]2CC(=O)[NH:3][C@H:1]2C=C1
bonds: broken N3–H4; formed C1–N3, C2–H4
barrier: 399 ± 4 kJ/mol

reactant: N#C[c:1]1cccc(CC(=O)[NH2:3])[cH:2]1
product: N#C[C@@H:1]1C=CC=C2CC(=O)[NH:3][C@H:2]21
bonds: broken N3–H4; formed C1–H4, C2–N3
barrier: 422 ± 4 kJ/mol

---

reactant: FC(F)(F)c1ccc[c:1]([CH2:2][OH:3])c1
product: FC(F)(F)c1ccc[cH:1]c1.[CH2:2]=[O:3]
bonds: broken C1–C2, O3–H4; formed C1–H4
barrier: 386 ± 4 kJ/mol

---

reactant: SCc1cccc([CH2:1]C=[CH2:2])c1
product: SCc1cccc(/[CH:1]=C/[CH3:2])c1
bonds: broken C1–H3; formed C2–H3
barrier: 324 ± 3 kJ/mol

reactant: C=CCc1ccc[c:1]([CH2:2][SH:3])c1
product: C=CCc1ccc[cH:1]c1.[CH2:2]=[S:3]
bonds: broken C1–C2, S3–H4; formed C1–H4
barrier: 349 ± 3 kJ/mol

---

reactant: Clc1ccc(Cc2cccc([CH2:1][CH2:2][OH:3])c2)cc1
product: Clc1ccc(Cc2cccc([CH3:1])c2)cc1.[CH2:2]=[O:3]
bonds: broken C1–C2, O3–H4; formed C1–H4
barrier: 380 ± 5 kJ/mol

---

reactant: O=[N+]([O-])Cc1cccc([O:2][N+:3](=O)[O-:4])[cH:1]1
product: O=[N+]([O-])CC1=CC=CC(=[O:2])[CH:1]1[O:4][N:3]=O
bonds: broken O2–N3; formed C1–O4
barrier: 140 ± 9 kJ/mol

reactant: O=[N+]([O-])Oc1cccc([CH2:1][N+:2]([O-])=[O:3])c1
product: O=[N+]([O-])Oc1cccc([CH2:1][O:3][N:2]=O)c1
bonds: broken C1–N2; formed C1–O3
barrier: 261 ± 4 kJ/mol